Easiest reactions found, calculated (gas phase, electronic energies; relative to separate molecules; closed-shell steps only; from a machine-learned potential, ±2 kJ/mol)

Reactant: NO.O/C=C/CCO
Product: NOC(O)CCCO
Barrier: 195 kJ/mol
Reaction energy: -98 kJ/mol

Reactant: NO.O/C=C/CCO
Product: OCCC(CO)NO
Barrier: 224 kJ/mol
Reaction energy: -81 kJ/mol